Lowest calculated barriers found (electronic energies, gas phase; relative to separate molecules; products apart, ions in contact; closed-shell steps only)

From CC(P)N(C)C.O=C/C(S)=N\O

| product | barrier (kcal/mol) | reaction energy (kcal/mol) |
|---|---|---|
| CC(P)N(C)C.O=CC(=S)NO | 22.9 ± 0.8 | -6.8 ± 0.8 |


From CCN=C=C(F)C=O

| product | barrier (kcal/mol) | reaction energy (kcal/mol) |
|---|---|---|
| CC/N=C1\OC=C1F | 24.2 ± 0.6 | 13.7 ± 0.6 |
| C=C.N#CC(F)C=O | 40.5 ± 0.6 | 3.8 ± 0.6 |
| CC1N=C1/C(F)=C\O | 47.4 ± 0.6 | 8.2 ± 0.6 |
| C/C=N/C#CC=O.F | 83.0 ± 0.6 | 13.8 ± 0.6 |
| CCN=C=C=C=O.F | 83.1 ± 0.7 | -3.5 ± 0.6 |


From C[C@@H]1NC[C@@](N)(F)C(=O)S1

| product | barrier (kcal/mol) | reaction energy (kcal/mol) |
|---|---|---|
| C/C=N/CC(N)(F)C(=O)S | 34.5 ± 0.7 | 11.0 ± 0.7 |
| CC1NC=C(N)C(=O)S1.F | 43.1 ± 0.7 | 9.1 ± 0.7 |
| CC1NCC(=N)C(=O)S1.F | 43.8 ± 0.7 | 13.4 ± 0.7 |
| C=NC(C)S/C(O)=C(/N)F | 57.5 ± 0.7 | 34.2 ± 0.7 |
| CNC(C)SC(=O)C(=N)F | 111.5 ± 0.7 | 15.6 ± 0.7 |
| C=N[C@@H](C)SC(=O)[C@H](N)F | 112.8 ± 0.7 | 18.3 ± 0.7 |


From C=C=C(Cl)CO.CCC(C)C#N

| product | barrier (kcal/mol) | reaction energy (kcal/mol) |
|---|---|---|
| C=CC(Cl)(CO)N=C=C(C)CC | 38.6 ± 0.8 | -8.9 ± 0.8 |
| C=C(/N=C/C(C)CC)/C(Cl)=C/O | 38.8 ± 0.9 | -24.0 ± 0.8 |
| C=C(N=C=C(C)CC)C(Cl)CO | 41.4 ± 0.8 | -10.2 ± 0.8 |
| C#C[C@@](Cl)(CO)C(=N)[C@@H](C)CC | 43.2 ± 0.8 | -2.3 ± 0.8 |
| C#C[C@@](Cl)(CO)/N=C/[C@@H](C)CC | 44.5 ± 0.9 | -0.3 ± 0.8 |
| C=C=C(Cl)COC(=N)C(C)CC | 50.6 ± 0.8 | -9.7 ± 0.8 |


From OC1(F)CBC1=C=S

| product | barrier (kcal/mol) | reaction energy (kcal/mol) |
|---|---|---|
| O=C(F)CBC#CS | 17.5 ± 0.6 | -13.9 ± 0.6 |
| OC(=C=C=S)CBF | 23.0 ± 0.6 | -31.9 ± 0.6 |
| OBCC(F)=C=C=S | 27.2 ± 0.6 | -23.6 ± 0.6 |
| O=C(F)CBC=C=S | 27.6 ± 0.6 | -29.0 ± 0.6 |
| F.O=C1CBC1=C=S | 38.3 ± 0.6 | 2.5 ± 0.6 |


From CO/C=C(\[O-])F

| product | barrier (kcal/mol) | reaction energy (kcal/mol) |
|---|---|---|
| COC=C=O.[F-] | 29.7 ± 0.4 | 22.4 ± 0.4 |
| CO/C([O-])=C/F | 59.9 ± 0.4 | 7.0 ± 0.4 |
| CO/[C-]=C(\O)F | 100.1 ± 0.5 | 48.6 ± 0.4 |


From C=C1ONSN(O)N1C

| product | barrier (kcal/mol) | reaction energy (kcal/mol) |
|---|---|---|
| C=C1ON=S=NN1C.O | 25.8 ± 0.7 | -13.9 ± 0.6 |
| C/N=C(\C)ONSN=O | 27.1 ± 0.6 | -24.2 ± 0.6 |
| C=C(ONS)N(C)N=O | 28.3 ± 0.7 | -9.4 ± 0.7 |
| C/N=C(/C)ONSN=O | 36.9 ± 0.6 | -18.6 ± 0.6 |
| C=C([N-]C)ON/[S+]=N\O | 38.0 ± 2.1 | 25.2 ± 2.1 |


From CN1NCC1N.OC1CC23C=P12O3

| product | barrier (kcal/mol) | reaction energy (kcal/mol) |
|---|---|---|
| C#CCC(O)P([O-])[N+]1(C)NCC1N | 29.6 ± 0.9 | -55.1 ± 0.9 |


From CC(=N)C(=S)S.NCC(F)[SiH3]

| product | barrier (kcal/mol) | reaction energy (kcal/mol) |
|---|---|---|
| CC(=N)[C@@]([S-])(S)[NH2+]C[C@@H](F)[SiH3] | 9.2 ± 0.8 | 0.8 ± 0.8 |
| CC(=N)[C@@H](S)SNC[C@H](F)[SiH3] | 51.3 ± 0.8 | -1.3 ± 0.8 |


From CCCC(C)(CF)C(C)C

| product | barrier (kcal/mol) | reaction energy (kcal/mol) |
|---|---|---|
| CC(C)[C@]1(C)C[C@@H](C)C1.F | 93.6 ± 0.7 | 12.0 ± 0.7 |


From CC/C(C)=C(Cl)\C(F)=N\C

| product | barrier (kcal/mol) | reaction energy (kcal/mol) |
|---|---|---|
| CCC1(C)C(Cl)=C(F)N1C | 47.5 ± 0.7 | 21.6 ± 0.7 |
| CN/C(F)=C(/Cl)C1(C)CC1 | 64.2 ± 0.7 | 16.7 ± 0.7 |
| C/N=C1\CCC(C)=C1Cl.F | 65.3 ± 0.7 | -4.8 ± 0.7 |
| C/N=C(\F)[C@@]1(Cl)[C@H](C)[C@@H]1C | 66.3 ± 0.7 | 7.7 ± 0.7 |
| C/N=C(\F)[C@]1(Cl)[C@H](C)[C@@H]1C | 70.5 ± 0.7 | 9.0 ± 0.7 |
| C=NC(F)=C=C(C)CC.Cl | 81.6 ± 0.7 | 36.9 ± 0.7 |


From C=C=C1C[C@@H](C)[C@@H]1CO

| product | barrier (kcal/mol) | reaction energy (kcal/mol) |
|---|---|---|
| C=CC1=CC(C)C1.C=O | 45.0 ± 0.4 | 8.7 ± 0.4 |
| C=C1OC[C@H]2[C@H](C)C[C@H]12 | 79.9 ± 0.4 | -1.6 ± 0.4 |